Isomers by computed energy, kcal/mol (gas phase, no zero-point energy; best shapes found; machine-learned potential, ±0.6 kcal/mol)

isomer,energy
CCC(=S)C(N)=O,0.0
CCC(=S)C(=N)O,10.6
CCC1(S)NC1=O,38.2
CCC1(S)N=C1O,44.6

isomer,energy
CC(C)=C(C)/C(=C/F)C(C)N,0.0
CC1=C(C)[C@@](CF)([C@H](C)N)C1,2.0
C=C(C)/C(C)=C(\CF)C(C)N,2.1
C[C@@H]1C[C@@]1(C)/C(=C/F)[C@@H](C)N,8.6

isomer,energy
C[C@@H](N)[C@@H](C)N=C=N,0.0
C[C@@H](N)[C@H]1CC(=N)N1,3.4
C[C@@H](N)[C@H]1CC(N)=N1,3.9
C=C(N)/N=C/C(C)N,7.8
C=C(N)/N=C\C(C)N,9.8

isomer,energy
CC(/C=C1/CCSC1=O)CBr,0.0
C/C=C/C1=C(OCBr)SCC1,28.4
C/C=C(/C=C/C)C(=S)OCBr,34.5

isomer,energy
C=C1C=CCC1C(F)=S,0.0
C=C/C=C\C=C/C(F)=S,13.6
C=C=CC1CC=C(F)S1,25.5
C#C[C@@H]1[C@@H]2CC[C@@]1(F)S2,28.4
C#C/C=C\C/C=C(/F)S,41.2

isomer,energy
C#Cc1cc(=O)[nH]c(=O)[nH]1,0.0
C#Cc1cc(O)nc(=O)[nH]1,11.2
C#C/C(=C/C(=N)O)N=C=O,37.2
C=C1C2=CC(=O)NC(=O)N12,41.4
C#CC1=CC(=O)[NH2+]C([O-])=N1,45.8